Calculated reactions, lowest barriers found (electronic energies, gas phase; machine-learned potential, ±0.09 eV)

F[C@@H]1OC2=C[C@H]1OC2

| product | barrier (eV) | reaction energy (eV) | kind |
|---|---|---|---|
| F[C@@H]1O[C][C@H]2CO[C@@H]12 | 0.68 | -0.92 | [1,2] shift of a group |
| F[C@H]1C=C[C@@]2(CO2)O1 | 0.71 | -2.87 | [1,3] shift of a group |